Calculated relative energies of isomers, kcal/mol (gas phase, electronic energies; best shapes found; machine-learned potential, ±0.7 kcal/mol)

O=C=CC1=NC(S)SS1  0.0
O=C=C=C=NC(S)SS  26.5
O=C(S)C#C/N=C\SS  30.8
O=C(C#C/N=C/S)SS  31.7
O=C=C=CN1C(S)S1=S  56.7